Isomers, calculated energies in kJ/mol (gas phase, electronic energies; best shapes found; ±2 kJ/mol)

| isomer | energy |
|---|---|
| CSB(C[SiH3])C(C)C | 0 |
| CSBC[SiH2]C(C)C | 2 |
| CSB(C)C(C)C[SiH3] | 19 |
| CSB([SiH3])CC(C)C | 55 |